Computed activation energies (electronic energies, gas phase; relative to separate molecules; ±0.8 kcal/mol)

From C=N/N=C\C.N=C=C(O)ON
  C/C=N\NCC(=N)C(=O)ON   barrier 5.3 kcal/mol  (addition)
  C/C=N\N1CC(=N)C1(O)ON   barrier 17.5 kcal/mol  ([2+2] cycloaddition)